Substituent effects on [R]CF with formic acid (addition), calculated (gas phase, no zero-point energy; relative to separate molecules; closed-shell steps only; lowest routes found; machine-learned potential, ±0.5 kcal/mol)

R = trifluoromethoxy: FCOC(F)(F)F.O=CO → OC(O)C(F)OC(F)(F)F

R,barrier / kcal/mol,reaction energy / kcal/mol
trifluoromethoxy,80,-3
ethyl,83,-2
methyl,84,-3
H,84,-2
methoxy,86,-3